Computed activation energies (gas phase, electronic energies; relative to separate molecules; closed-shell steps only)

O=C(/C=C(\O)C1CC1)C[SiH3]
  O=C(/C=C(\O)C[SiH3])C1CC1   Ea = 3.1 ± 0.7 kcal/mol
  C[SiH3].O=C=CC(=O)C1CC1   Ea = 66.4 ± 0.7 kcal/mol
  CC[C@@H]1C(=O)[C@H]1C(=O)C[SiH3]   Ea = 68.7 ± 0.7 kcal/mol
  O=C(/C=C/C1CC1)C[SiH2]O   Ea = 70.7 ± 0.7 kcal/mol
  OC(=C=C(O)C1CC1)C[SiH3]   Ea = 78.8 ± 0.7 kcal/mol
  OC1=CCCOC(C[SiH3])=C1   Ea = 79.7 ± 0.7 kcal/mol
  C=[SiH2].O=C=CC(O)C1CC1   Ea = 83.3 ± 0.7 kcal/mol
C=NOC(=C)N.CNC(N)[SiH3]
  C=C(N)ON(C)[SiH2]C(N)NC   Ea = 43.9 ± 0.8 kcal/mol
Nc1ccc(CC(=O)/C=C(\O)Cl)cc1
  Nc1ccc(C/C(O)=C/C(=O)Cl)cc1   Ea = 1.3 ± 1.0 kcal/mol
  NC1=C[C@@H]2[C@H](C(=O)Cl)C(=O)C[C@H]2C=C1   Ea = 56.5 ± 1.0 kcal/mol
CO[C]C1=CC1O
  COC=C=CC=O   Ea = 21.0 ± 0.3 kcal/mol
  C=C([C]OC)C=O   Ea = 36.1 ± 0.3 kcal/mol
CC(=C=C=O)C=C=O
  Cc1c#coc(=O)c1   Ea = 36.1 ± 0.4 kcal/mol
  O=C=C1C/C1=C\C=O   Ea = 54.1 ± 0.3 kcal/mol
  C=C(C#CO)C=C=O   Ea = 77.3 ± 0.3 kcal/mol
  CC(=C=C=O)C#CO   Ea = 96.1 ± 0.3 kcal/mol
C/C(=C/[SiH3])C(=N)O
  C/C(=C/[SiH3])C(N)=O   Ea = 33.3 ± 0.5 kcal/mol
  CC1=C(O)N[SiH2]C1   Ea = 38.9 ± 0.6 kcal/mol
  CC1=C[SiH2]OC1=N.[H][H]   Ea = 42.9 ± 0.5 kcal/mol
  CC1=C[SiH2]NC1O   Ea = 66.1 ± 0.5 kcal/mol
  C/C(C=N)=C/[SiH2]O   Ea = 67.6 ± 0.5 kcal/mol
  CC1(C[SiH3])N=C1O   Ea = 72.6 ± 2.1 kcal/mol
COCC(=O)/C=C\O
  COC/C(O)=C/C=O   Ea = 4.0 ± 0.3 kcal/mol
  CO/C=C(O)\C=C/O   Ea = 68.2 ± 0.3 kcal/mol
  C[C@@H](C=O)[C@@H](O)C=O   Ea = 89.8 ± 0.3 kcal/mol
NC(=O)CC(=O)/C=C/O
  N=C(O)CC(=O)/C=C/O   Ea = 47.2 ± 0.6 kcal/mol
  NC(=O)CC(=O)CC=O   Ea = 60.3 ± 0.6 kcal/mol
  N=C1CC(=O)CC(O)O1   Ea = 65.8 ± 0.6 kcal/mol
  NC(=O)C/C(O)=C\C=O   Ea = 71.7 ± 0.7 kcal/mol
  NC1=CC(=O)CC(O)O1   Ea = 80.3 ± 0.6 kcal/mol
  CC(=O)/C=C/O.N=C=O   Ea = 87.2 ± 0.6 kcal/mol
CCN=C=C1N/C1=C(\C)N
  CCN=C=CC(=N)C(C)=N   Ea = 20.2 ± 2.1 kcal/mol
  CC/N=C\C1=C(C(C)=N)N1   Ea = 45.3 ± 0.7 kcal/mol
  CC/N=C1/C2/C(=C(/C)N)N12   Ea = 58.1 ± 0.7 kcal/mol
CC1=C(N)CNOC1
  C/C(CO)=C(\N)C=N   Ea = 59.3 ± 2.1 kcal/mol
  C/C(C=O)=C(\N)CN   Ea = 60.2 ± 2.1 kcal/mol
CP(C)/C(O)=C/C(=O)CCl
  CP(C)C(=O)/C=C(\O)CCl   Ea = 3.0 ± 0.7 kcal/mol
  CCl.CP(C)C(=O)C=C=O   Ea = 65.0 ± 0.7 kcal/mol
  CP(C)/C(O)=C/C(O)=C\Cl   Ea = 76.6 ± 0.7 kcal/mol
  CP(C)C(O)=C=C(O)CCl   Ea = 80.6 ± 0.7 kcal/mol
CCC(Cl)/C=C(\C)O
  C=C(O)/C=C/CC.Cl   Ea = 31.9 ± 0.6 kcal/mol
  CCC(Cl)CC(C)=O   Ea = 55.5 ± 0.6 kcal/mol
  C.CCC(Cl)C=C=O   Ea = 90.5 ± 0.6 kcal/mol